Calculated reaction energies (gas phase, no zero-point energy; reactants and products apart; closed-shell steps only)

{"reactant": "CB(CNS)C(C)CCl", "reactions_kj_mol": [{"product": "C=N.CB(S)C(C)CCl", "reaction_energy": -51, "error": 3}, {"product": "C=CCCl.CBCNS", "reaction_energy": 149, "error": 3}, {"product": "C=[N+](S)[BH-](C)C(C)CCl", "reaction_energy": 28, "error": 3}, {"product": "C=C(C)B(C)CNS.Cl", "reaction_energy": 67, "error": 3, "type": "loss of hydrogen chloride"}, {"product": "CB(CNS)CC(C)Cl", "reaction_energy": -11, "error": 3}]}


{"reactant": "C#CC1=NC(C)(C)SC(=O)C1", "reactions_kj_mol": [{"product": "C#C/C(CC(O)=S)=N/C(=C)C", "reaction_energy": 91, "error": 3}, {"product": "C#C/C(C=C=O)=N/C(C)(C)S", "reaction_energy": 120, "error": 3}, {"product": "C.C#Cc1cc(=O)sc(C)n1", "reaction_energy": 26, "error": 3, "type": "loss of methane"}, {"product": "C#CC(=N)CC(=O)SC(=C)C", "reaction_energy": 71, "error": 3}, {"product": "C=C=C1CC(=O)SC2(C)CN12", "reaction_energy": 70, "error": 3}]}


{"reactant": "N#C/N=N/SC1=CN=NC1", "reactions_kj_mol": [{"product": "N#C/N=N/Sc1cn[nH]c1", "reaction_energy": -118, "error": 3, "type": "[1,5] hydrogen shift"}, {"product": "N#C/N=N/SC1C=NN=C1", "reaction_energy": 1, "error": 3, "type": "[1,5] hydrogen shift"}]}


{"reactant": "C=C(Br)C#N", "reactions_kj_mol": [{"product": "C=C=C=NBr", "reaction_energy": 221, "error": 1, "type": "[1,3] shift of a group"}, {"product": "C=C1N=C1Br", "reaction_energy": 194, "error": 2}, {"product": "Br.C#CC#N", "reaction_energy": 127, "error": 2, "type": "loss of hydrogen bromide"}, {"product": "N=C1C=C1Br", "reaction_energy": 191, "error": 1}, {"product": "C#CBr.[C-]#[NH+]", "reaction_energy": 258, "error": 2}]}


{"reactant": "C[C@]1(N)[C@H](Br)[C@@]1(C)O", "reactions_kj_mol": [{"product": "C/C(O)=C\\C(C)(N)Br", "reaction_energy": -56, "error": 2}, {"product": "CC(=O)C(Br)[C-](C)[NH3+]", "reaction_energy": 156, "error": 2}, {"product": "CC(=N)/C(C)=C/Br.O", "reaction_energy": -4, "error": 2, "type": "loss of water"}, {"product": "CC(=O)C(C)(N)CBr", "reaction_energy": -90, "error": 2}, {"product": "CC(=N)C(C)(O)CBr", "reaction_energy": -69, "error": 2}, {"product": "CC1=C(Br)C1(C)N.O", "reaction_energy": 143, "error": 2, "type": "loss of water"}, {"product": "C=C1[C@@H](Br)[C@]1(C)N.O", "reaction_energy": 117, "error": 2, "type": "loss of water"}]}


{"reactant": "C=CONF.CCC1C=NC1", "reactions_kj_mol": [{"product": "CC[C@@H]1C=N[C@H]1[C@@H](C)ONF", "reaction_energy": -126, "error": 3, "type": "addition"}, {"product": "CC[C@@H]1C=N[C@H]1CCONF", "reaction_energy": -116, "error": 3, "type": "addition"}, {"product": "CC[C@@H]1C=N[C@@H]1CCONF", "reaction_energy": -112, "error": 3, "type": "addition"}, {"product": "CC[C@@H]1C=N[C@@H]1[C@H](C)ONF", "reaction_energy": -118, "error": 3, "type": "addition"}]}